Lowest calculated barriers found (gas phase, electronic energies; reactants and products apart; closed-shell steps only; machine-learned potential)

reactant: N=CC(=O)SN.OC1=C(Cl)CC1
product: NSC(=O)[C@H](N)[C@]1(Cl)CCC1=O
barrier: 7.9 ± 0.8 kcal/mol
reaction energy: -33.7 ± 0.8 kcal/mol

reactant: N=CC(=O)SN.OC1=C(Cl)CC1
product: NSC(=O)CNC1(Cl)CCC1=O
barrier: 34.1 ± 0.8 kcal/mol
reaction energy: -32.6 ± 0.8 kcal/mol

reactant: CB1NCC1C.FC12CN1CO2
product: CB1NC[C@H](C)[C@]2(F)CN2CO1
barrier: 66.5 ± 0.9 kcal/mol
reaction energy: -80.5 ± 0.8 kcal/mol

reactant: C=C[C@]1(F)O[C@@H]1F
product: C=CC(F)(F)C=O
barrier: 44.5 ± 0.5 kcal/mol
reaction energy: -14.1 ± 0.5 kcal/mol

reactant: C=C[C@]1(F)O[C@@H]1F
product: FC1=CCC(F)O1
barrier: 56.3 ± 2.1 kcal/mol
reaction energy: -22.3 ± 0.5 kcal/mol

reactant: C=C[C@]1(F)O[C@@H]1F
product: O=C/C(F)=C\CF
barrier: 60.4 ± 0.5 kcal/mol
reaction energy: -10.3 ± 0.5 kcal/mol

reactant: C=C[C@]1(F)O[C@@H]1F
product: FC/C=C1/OC1F
barrier: 69.8 ± 0.5 kcal/mol
reaction energy: +14.7 ± 0.5 kcal/mol

reactant: C=C1CC(=C=O)OC(OC)C1
product: CO[C@H]1C[C@]23CC(=O)[C@]2(C3)O1
barrier: 51.2 ± 0.5 kcal/mol
reaction energy: +12.4 ± 0.5 kcal/mol

reactant: C=C1CC(=C=O)OC(OC)C1
product: C=C(/C=C\OC)CC(=O)C=O
barrier: 58.8 ± 0.5 kcal/mol
reaction energy: -5.7 ± 0.5 kcal/mol

reactant: C=C1CC(=C=O)OC(OC)C1
product: C=C1COC#COC(OC)C1
barrier: 79.3 ± 0.5 kcal/mol
reaction energy: +57.8 ± 0.5 kcal/mol

reactant: C=C1CC(=C=O)OC(OC)C1
product: C.C=C1CC(=O)OC(=C=O)C1
barrier: 109.6 ± 2.1 kcal/mol
reaction energy: -8.8 ± 0.5 kcal/mol

reactant: CC/N=C(\N)C(C)(C)CC
product: CCC(C)C.CCN=C=N
barrier: 102.4 ± 0.7 kcal/mol
reaction energy: +23.1 ± 0.7 kcal/mol

reactant: CC#C/C(O)=C\NC
product: CC=C=C(O)/C=N/C
barrier: 42.0 ± 0.6 kcal/mol
reaction energy: -7.4 ± 0.6 kcal/mol

reactant: CC#C/C(O)=C\NC
product: CC#CC(=O)CNC
barrier: 61.5 ± 0.6 kcal/mol
reaction energy: -6.6 ± 0.6 kcal/mol

reactant: CC#C/C(O)=C\NC
product: C=C=C=C(O)CNC
barrier: 71.1 ± 0.6 kcal/mol
reaction energy: +12.0 ± 0.6 kcal/mol

reactant: CC1=C(O)NO1.O=CC1=[PH]2N=C12
product: CC1(OCC2=C3N=[PH]23)ONC1=O
barrier: 38.7 ± 1.0 kcal/mol
reaction energy: -34.2 ± 0.9 kcal/mol

reactant: CCC1CNC(C)=C1C
product: C=C.CC1=CCNC1C
barrier: 66.9 ± 0.6 kcal/mol
reaction energy: +32.1 ± 0.6 kcal/mol

reactant: CCC1CNC(C)=C1C
product: CCC1=C(C)[C-](C)[NH2+]C1
barrier: 69.9 ± 0.6 kcal/mol
reaction energy: +52.5 ± 0.6 kcal/mol

reactant: CCC1CNC(C)=C1C
product: CC.CC1=CCN=C1C
barrier: 79.1 ± 0.7 kcal/mol
reaction energy: +10.0 ± 0.6 kcal/mol

reactant: CCC1CNC(C)=C1C
product: CC[C@]12CN[C@@]1(C)[C@@H]2C
barrier: 80.1 ± 2.1 kcal/mol
reaction energy: +33.7 ± 0.6 kcal/mol

reactant: C=C1N=C[C@]12O[C@H]2C
product: C=C=N/C=C1/OC1C
barrier: 38.7 ± 0.6 kcal/mol
reaction energy: +6.0 ± 0.6 kcal/mol

reactant: C=C1N=C[C@]12O[C@H]2C
product: C=C1N=CC(=O)C1C
barrier: 56.7 ± 2.1 kcal/mol
reaction energy: -53.3 ± 0.6 kcal/mol

reactant: C=C1N=C[C@]12O[C@H]2C
product: C=CC1(O)C=NC1=C
barrier: 61.8 ± 0.6 kcal/mol
reaction energy: -9.4 ± 0.6 kcal/mol

reactant: C=C1N=C[C@]12O[C@H]2C
product: CC1CC2=NC=C2O1
barrier: 69.6 ± 0.6 kcal/mol
reaction energy: +32.2 ± 0.6 kcal/mol

reactant: C=C1N=C[C@]12O[C@H]2C
product: CC1OCC2=NC=C21
barrier: 73.2 ± 2.1 kcal/mol
reaction energy: +36.4 ± 0.6 kcal/mol

reactant: C=C1N=C[C@]12O[C@H]2C
product: C=COC1=CNC1=C
barrier: 77.6 ± 0.6 kcal/mol
reaction energy: +6.0 ± 0.6 kcal/mol

reactant: NC(Cl)(CCl)CC[SiH3]
product: Cl.N/C(=C\Cl)CC[SiH3]
barrier: 25.6 ± 0.6 kcal/mol
reaction energy: +17.2 ± 0.6 kcal/mol

reactant: NC(Cl)(CCl)CC[SiH3]
product: Cl.N=C(CCl)CC[SiH3]
barrier: 26.0 ± 0.6 kcal/mol
reaction energy: +17.0 ± 0.6 kcal/mol

reactant: NC(Cl)(CCl)CC[SiH3]
product: Cl.N/C(=C\C[SiH3])CCl
barrier: 29.4 ± 0.6 kcal/mol
reaction energy: +16.5 ± 0.6 kcal/mol

reactant: NC(Cl)(CCl)CC[SiH3]
product: ClCC1(Cl)CC[SiH2]N1.[H][H]
barrier: 53.2 ± 0.6 kcal/mol
reaction energy: -1.7 ± 0.6 kcal/mol

reactant: NC(Cl)(CCl)CC[SiH3]
product: CCC(Cl)(CCl)N[SiH3]
barrier: 63.9 ± 0.6 kcal/mol
reaction energy: -11.6 ± 0.6 kcal/mol

reactant: NC(Cl)(CCl)CC[SiH3]
product: N.[SiH3]C/C=C(/Cl)CCl
barrier: 81.4 ± 0.6 kcal/mol
reaction energy: +21.8 ± 0.6 kcal/mol

reactant: CC[C@]1(Br)SP[C@H]1C
product: Br.C/C=C1/SPC1C
barrier: 43.5 ± 0.6 kcal/mol
reaction energy: +20.3 ± 0.6 kcal/mol

reactant: CC[C@]1(Br)SP[C@H]1C
product: C/C=C(\Br)CC.P=S
barrier: 45.8 ± 2.1 kcal/mol
reaction energy: +27.4 ± 0.6 kcal/mol

reactant: C/N=N/C=O.NC#CC(=O)S
product: C/N=N/C(O)C(=C=N)C(=O)S
barrier: 17.0 ± 0.8 kcal/mol
reaction energy: -34.0 ± 0.8 kcal/mol

reactant: C/N=N/C=O.NC#CC(=O)S
product: CNN(C=O)C(=C=N)C(=O)S
barrier: 21.3 ± 0.9 kcal/mol
reaction energy: -41.9 ± 0.8 kcal/mol

reactant: C/N=N/C=O.NC#CC(=O)S
product: C/N=N/C1OC(N)=C=C(S)O1
barrier: 25.6 ± 0.8 kcal/mol
reaction energy: 0.0 ± 0.8 kcal/mol

reactant: C/N=N/C=O.NC#CC(=O)S
product: C/N=N/C(O)NC#CC(=O)S
barrier: 39.2 ± 0.8 kcal/mol
reaction energy: -15.1 ± 0.8 kcal/mol